Easiest calculated reactions found for NC(=O)CS(=O)(=O)Cl, by partner (gas phase, no zero-point energy; reactants and products apart; closed-shell steps only; ±0.8 kcal/mol)

phosphaethene: CPOC(=N)CS(=O)(=O)Cl, barrier 21.6 kcal/mol, ΔE -19.4 kcal/mol
hydrogen sulfide: NC(O)(S)CS(=O)(=O)Cl, barrier 33.3 kcal/mol, ΔE 6.4 kcal/mol
methyl vinyl ether: COC(C)OS(=O)(Cl)=CC(N)=O, barrier 33.5 kcal/mol, ΔE 17.9 kcal/mol
hydrazine: NNC(N)(O)CS(=O)(=O)Cl, barrier 33.5 kcal/mol, ΔE -2.4 kcal/mol
ammonia: Cl.NC(=O)CS(N)(=O)=O, barrier 33.8 kcal/mol, ΔE -6.0 kcal/mol
water: NC(O)(O)CS(=O)(=O)Cl, barrier 40.9 kcal/mol, ΔE 4.8 kcal/mol
acetic acid: CC(O)(O)OS(=O)(Cl)=CC(N)=O, barrier 42.3 kcal/mol, ΔE 42.0 kcal/mol
1-methoxybutadiene: CO/C=C\C(C)NC(=O)CS(=O)(=O)Cl, barrier 46.9 kcal/mol, ΔE -18.3 kcal/mol
cyclopentadiene: NC(=O)CS(=O)(=O)[C@@H]1CC=C[C@H]1Cl, barrier 48.0 kcal/mol, ΔE -21.4 kcal/mol
methyl azide: CN1N=NOS1(=O)(Cl)CC(N)=O, barrier 56.6 kcal/mol, ΔE 49.7 kcal/mol